Calculated relative energies of isomers, kJ/mol (gas phase, electronic energies; best shapes found; ±1.2 kJ/mol)

| isomer | energy |
|---|---|
| C=C=CCC(C)=O | 0 |
| C#CC(C)C(C)=O | 2 |
| C#C[C@@H]1C[C@]1(C)O | 84 |